Loss of ethanol, calculated barrier and reaction energy (gas phase, no zero-point energy; products apart; closed-shell steps only)

(barrier, reaction energy; kcal/mol)
C=C(CF)OCC → C=C=CF.CCO: 88.1 ± 0.5, +37.8 ± 0.5
CCONC(N)/N=C/OC → CCO.CO/C=N/C(=N)N: 65.4 ± 0.7, -32.3 ± 0.7
CCON(CS)CNOC → CCO.CONC/N=C/S: 60.7 ± 0.7, -20.8 ± 0.7
CCOC(C)(F)CO → C=C(F)CO.CCO: 78.2 ± 0.6, +29.3 ± 0.6
CCOC(F)/C(C)=C(/C)Cl → C=C(Cl)/C(C)=C/F.CCO: 86.8 ± 0.7, +23.8 ± 0.7
C/C=C(/CN)SCCO → C=CC(=S)CN.CCO: 67.4 ± 2.1, +18.8 ± 0.6